Isomers, calculated energies in kcal/mol (electronic energies, gas phase; best shapes found; ±0.6 kcal/mol)

CO[C@]1(N)CC[C@H](F)C1  0.0
COC(=N)CCC(C)F  1.1
CO[C@]1(N)CCC[C@@H]1F  2.0